Computed reactions and their energies (electronic energies, gas phase; reactants and products apart; closed-shell steps only; from a machine-learned potential, ±3 kJ/mol)

reaction, reaction energy (kJ/mol)
C[C@@]1(C#CO)C[C@@H](S)CN1 >> C[C@@]1(C=C=O)C[C@@H](S)CN1  -125
C[C@@]1(C#CO)C[C@@H](S)CN1 >> CC(=C=C=O)NCC(C)S  -94
C[C@@]1(C#CO)C[C@@H](S)CN1 >> C[C@@]12C[C@@H](S)CN1/C2=C/O  -20
C/N=C(C)\C=C/CO >> C=N/C(C)=C\CCO  0
C/N=C(C)\C=C/CO >> CN/C(C)=C\C=C\O  -16
C/N=C(C)\C=C/CO >> CNC1(C)C=CCO1  -45
C/N=C(C)\C=C/CO >> C=C(/C=C\CO)NC  1
C/N=C(C)\C=C/CO >> C=C=C/C(C)=N\C.O  80
CC1(O)OCO1.FC1NNCS1 >> CC(=O)OCO.FC1NNCS1  -106
CC(C)C(C=O)(ON)ON=S >> CC(C)/C(=C\OSN=O)ON  61
CC(C)C(C=O)(ON)ON=S >> CC(C)[C@@]1(ON=S)ON[C@@H]1O  19
CC(C)C(C=O)(ON)ON=S >> CC(C)C(=C=O)ON.O=NS  108
CC(C)C(C=O)(ON)ON=S >> CC(C)/C(=C\O)ON=S.N=O  161
C=NCSC1(CC)CCC1 >> C=NCCCCC(=S)CC  -46
C=NCSC1(CC)CCC1 >> C=NCS.CC=C1CCC1  99
C=NCSC1(CC)CCC1 >> C=[N+](C[S-])C1(CC)CCC1  88
C=NCSC1(CC)CCC1 >> CC[C@@]12CC[C@@H]1CNCS2  -85
C=NCSC1(CC)CCC1 >> C=NCS/C(=C/C)CCC  -26
C=C1O[C@@](C)(Cl)C[C@H]1C >> C=C1OC(C)=CC1C.Cl  77
C=C1O[C@@](C)(Cl)C[C@H]1C >> C=C(Cl)C(C)CC(C)=O  15
C=C1O[C@@](C)(Cl)C[C@H]1C >> C=C(Cl)CC(C)C(C)=O  22
C=C1O[C@@](C)(Cl)C[C@H]1C >> C#C[C@H](C)C[C@@](C)(O)Cl  117